Easiest reactions found, calculated (gas phase, electronic energies; reactants and products apart; closed-shell steps only)

From CC(C)(S)OC1(C)CO1

| product | reaction energy (eV) | barrier (eV) | kind |
|---|---|---|---|
| CC(=O)CO.CC(C)=S | -0.44 ± 0.03 | 0.98 ± 0.03 |  |
| CC(C)=S.CC1(O)CO1 | 0.44 ± 0.03 | 1.76 ± 0.03 |  |
| C=C(CO)OC(C)(C)S | -0.24 ± 0.03 | 2.30 ± 0.03 |  |
| C=C(C)OC1(C)CO1.S | 0.78 ± 0.03 | 2.32 ± 0.03 | loss of hydrogen sulfide |
| C=C(C)S.CC1(O)CO1 | 0.63 ± 0.03 | 2.52 ± 0.03 |  |

* * *

From C=C(C)C(=S)SBO

| product | reaction energy (eV) | barrier (eV) | kind |
|---|---|---|---|
| CC1=C(SBO)SC1 | 0.33 ± 0.03 | 1.50 ± 0.03 | ring closure (ring of 4) |
| CC1CB(O)SC1=S | -1.10 ± 0.02 | 1.79 ± 0.03 |  |
| CC1(CBO)SC1=S | 0.85 ± 0.02 | 1.85 ± 0.09 |  |
| CC(C)=C=S.O[B-]#[S+] | 0.77 ± 0.02 | 2.27 ± 0.03 |  |
| C=C1CB(O)SC1=S.[H][H] | 0.37 ± 0.02 | 2.37 ± 0.02 | loss of hydrogen |

* * *

From C[C@H]1/C(=C/N)C[C@@H]1S

| product | reaction energy (eV) | barrier (eV) | kind |
|---|---|---|---|
| C/C=C(/CN)CC=S | 0.04 ± 0.02 | 2.06 ± 0.02 |  |
| CC/C(=C/N)CC=S | -0.25 ± 0.02 | 2.82 ± 0.02 |  |
| C/C(=C\N)C(C)C=S | -0.22 ± 0.02 | 2.89 ± 0.02 |  |

* * *

From B1C2=C1OC2.Cn1ccc(=O)o1

| product | reaction energy (eV) | barrier (eV) | kind |
|---|---|---|---|
| CN1OC(=O)CC1C1=[O+]C=C=[BH-]1 | -0.78 ± 0.09 | 1.81 ± 0.04 |  |

* * *

From CCO[C@H]1CC[C@]1(O)CO

| product | reaction energy (eV) | barrier (eV) | kind |
|---|---|---|---|
| C=C.OC[C@@]1(O)CC[C@@H]1O | 0.80 ± 0.02 | 3.13 ± 0.02 | loss of ethylene |
| CCOC1CC=C1CO.O | 0.99 ± 0.02 | 3.32 ± 0.02 | loss of water |
| CCOC(CC)C(=O)CO | -0.59 ± 0.02 | 3.37 ± 0.02 |  |
| CCO[C@H]1CC[C@@H](O)[C@H]1O | -0.73 ± 0.02 | 4.65 ± 0.09 |  |

* * *

From C[C@]1(N)NCC[C@]1(O)CCl

| product | reaction energy (eV) | barrier (eV) | kind |
|---|---|---|---|
| CC(=N)C(O)(CCl)CCN | 0.40 ± 0.03 | 2.09 ± 0.03 |  |

* * *

From C=C(C)[C@H](C)[C@H](C)O

| product | reaction energy (eV) | barrier (eV) | kind |
|---|---|---|---|
| C[C@@H]1OC(C)(C)[C@@H]1C | 0.17 ± 0.01 | 2.86 ± 0.01 |  |
| C=CC(C)C(=C)C.O | 0.69 ± 0.01 | 3.13 ± 0.01 | loss of water |
| C=C(C)/C(C)=C\C.O | 0.54 ± 0.01 | 3.17 ± 0.01 | loss of water |
| C[C@H]1[C@@H](C)CO[C@H]1C | -0.28 ± 0.01 | 3.49 ± 0.01 |  |
| C=C(C)CC.CC=O | 0.63 ± 0.01 | 3.82 ± 0.01 | loss of acetaldehyde |
| C.C=C(C)C(C)C=O | 0.51 ± 0.01 | 3.92 ± 0.02 | loss of methane |

* * *

From C[C@H]1SCC2=N[C@]21CBr

| product | reaction energy (eV) | barrier (eV) | kind |
|---|---|---|---|
| C=C1N=C(Br)CSC1C | -1.44 ± 0.03 | 1.52 ± 0.03 |  |
| CC1SCC#[N+][C-]1CBr | 0.52 ± 0.03 | 1.71 ± 0.09 | ring opening |
| C=CC1(CBr)N=C1CS | 0.20 ± 0.03 | 2.13 ± 0.09 |  |
| C=C1N=C1CBr.CC=S | 1.74 ± 0.03 | 2.29 ± 0.03 | retro-[4+2] cycloaddition |
| [C-]#[N+][C@]1(CBr)CS[C@@H]1C | -0.65 ± 0.03 | 2.49 ± 0.03 |  |